Computed reactant, transition state and product (electronic energies, gas phase; from a machine-learned potential, ±0.6 kcal/mol)

CCC1=CC(CO)C1 → C=C(/C=C/CO)CC (ring opening)

Start (Å)
C 0.318 0.147 -1.268
C 0.594 -0.430 -0.088
C -0.426 0.398 0.673
C -0.755 1.056 -0.705
C 1.550 -1.469 0.377
C 2.442 -0.958 1.509
C -2.153 0.810 -1.207
O -3.044 1.589 -0.419
H 0.717 0.014 -2.266
H -1.261 -0.151 1.112
H -0.019 1.081 1.417
H -0.533 2.124 -0.742
H 0.990 -2.340 0.728
H 2.161 -1.799 -0.464
H 3.043 -0.115 1.173
H 3.114 -1.738 1.861
H 1.839 -0.625 2.353
H -2.383 -0.257 -1.118
H -2.227 1.089 -2.263
H -3.939 1.424 -0.717

Saddle point (Å), 36.4 kcal/mol above the start
C -0.073 -0.200 -1.075
C 0.505 -0.637 0.091
C -0.405 -0.203 1.107
C -0.986 0.823 -0.680
C 1.824 -1.318 0.308
C 2.595 -0.745 1.493
C -2.317 0.999 -1.330
O -2.656 2.378 -1.341
H 0.058 -0.569 -2.086
H -1.416 -0.578 1.085
H -0.070 0.129 2.087
H -0.598 1.704 -0.190
H 1.656 -2.385 0.481
H 2.423 -1.235 -0.599
H 2.779 0.322 1.360
H 3.556 -1.243 1.605
H 2.043 -0.876 2.422
H -3.075 0.420 -0.791
H -2.262 0.592 -2.347
H -3.556 2.469 -1.654

Product (Å), -6.0 kcal/mol from the start
C -0.511 -0.245 -0.523
C 0.385 -0.300 0.643
C -0.040 0.023 1.870
C -1.474 0.661 -0.710
C 1.791 -0.754 0.342
C 2.725 -0.827 1.537
C -2.395 0.654 -1.879
O -2.353 1.941 -2.489
H -0.340 -0.988 -1.299
H -1.072 0.296 2.042
H 0.621 0.011 2.722
H -1.618 1.458 0.013
H 1.730 -1.736 -0.138
H 2.209 -0.086 -0.416
H 2.847 0.151 2.001
H 3.710 -1.175 1.230
H 2.347 -1.514 2.292
H -3.414 0.434 -1.541
H -2.095 -0.127 -2.584
H -3.028 1.972 -3.168

Bond lengths, start to saddle to product (Å; atoms in order): C3–C4 1.56, 2.14, 3.02


CC1(C)CCCOC1(C)S → CC(=S)C(C)(C)CCCO

Start (Å)
C -0.146 -0.954 -1.970
C 0.201 -0.504 -0.553
C 0.480 -1.751 0.295
C 1.464 0.369 -0.613
C 1.821 0.962 0.743
C 0.619 1.697 1.300
O -0.531 0.859 1.344
C -0.946 0.312 0.108
C -2.169 -0.517 0.457
S -1.462 1.657 -1.065
H -0.267 -0.110 -2.649
H 0.665 -1.574 -2.352
H -1.060 -1.547 -1.996
H 1.410 -2.213 -0.037
H -0.314 -2.487 0.179
H 0.571 -1.513 1.353
H 2.286 -0.239 -0.998
H 1.304 1.180 -1.328
H 2.126 0.177 1.437
H 2.656 1.657 0.649
H 0.776 2.012 2.330
H 0.402 2.578 0.691
H -2.942 0.138 0.852
H -1.916 -1.245 1.226
H -2.562 -1.028 -0.419
H -2.313 2.205 -0.191

Saddle point (Å), 39.7 kcal/mol above the start
C -0.095 -0.990 -2.015
C 0.181 -0.510 -0.590
C 0.464 -1.733 0.292
C 1.414 0.399 -0.613
C 1.713 0.982 0.758
C 0.565 1.852 1.197
O -0.704 1.126 1.198
C -1.050 0.265 -0.096
C -2.173 -0.602 0.430
S -1.667 1.645 -1.078
H -0.246 -0.143 -2.683
H 0.756 -1.574 -2.367
H -0.981 -1.624 -2.060
H 1.426 -2.162 0.013
H -0.295 -2.501 0.153
H 0.497 -1.486 1.353
H 2.262 -0.186 -0.973
H 1.241 1.211 -1.322
H 1.904 0.197 1.491
H 2.603 1.612 0.724
H 0.668 2.217 2.215
H 0.449 2.692 0.509
H -2.988 0.032 0.767
H -1.846 -1.242 1.246
H -2.546 -1.220 -0.386
H -1.395 1.857 0.626

Product (Å), 13.0 kcal/mol from the start
C 0.064 -1.123 -2.134
C 0.082 -0.511 -0.720
C 0.254 -1.647 0.292
C 1.287 0.442 -0.653
C 1.711 0.981 0.714
C 0.721 1.888 1.415
O -0.328 1.086 1.957
C -1.262 0.205 -0.581
C -2.361 -0.548 0.107
S -1.562 1.650 -1.273
H 0.057 -0.335 -2.886
H 0.950 -1.742 -2.273
H -0.816 -1.751 -2.282
H 1.248 -2.079 0.170
H -0.472 -2.442 0.128
H 0.158 -1.294 1.316
H 2.138 -0.112 -1.060
H 1.103 1.276 -1.330
H 1.966 0.167 1.393
H 2.629 1.556 0.566
H 1.223 2.427 2.221
H 0.315 2.616 0.709
H -3.288 0.016 0.079
H -2.077 -0.749 1.140
H -2.514 -1.516 -0.378
H -1.070 1.660 2.154

Bond lengths, start to saddle to product (Å; atoms in order): O7–C8 1.41, 1.59, 2.84; S10–H26 1.34, 1.74, 3.46; O7–H26 2.71, 1.16, 0.96


C[C@H]1[C@H]2C[C@]1(N)CCN2 → C[C@@H]1C(=N)CCN[C@@H]1C

Start (Å)
C -0.478 2.324 -0.335
C 0.145 1.084 0.277
C -0.832 0.182 1.061
C -1.139 -0.548 -0.276
C 0.303 -0.123 -0.682
N 0.693 0.160 -2.041
C 1.300 -1.082 -0.030
C 0.740 -1.649 1.279
N -0.051 -0.636 1.991
H 0.214 2.805 -1.026
H -0.727 3.044 0.445
H -1.397 2.101 -0.879
H 1.047 1.344 0.832
H -1.649 0.667 1.592
H -1.387 -1.609 -0.250
H -1.889 -0.018 -0.860
H 0.734 -0.689 -2.590
H 0.025 0.774 -2.488
H 2.232 -0.542 0.134
H 1.517 -1.913 -0.705
H 1.548 -1.989 1.925
H 0.131 -2.527 1.036
H -0.671 -1.099 2.641

Saddle point (Å), 82.4 kcal/mol above the start
C -0.516 2.270 -0.454
C 0.144 1.089 0.230
C -0.828 0.133 0.934
C -1.276 -0.659 -0.295
C 0.657 0.006 -0.710
N 0.878 0.112 -2.070
C 1.488 -1.025 0.003
C 0.780 -1.662 1.193
N -0.051 -0.672 1.882
H 0.204 2.839 -1.042
H -0.937 2.940 0.296
H -1.326 1.963 -1.116
H 0.940 1.429 0.896
H -1.618 0.644 1.487
H -1.565 -1.696 -0.140
H -2.010 -0.131 -0.904
H -0.205 -0.519 -1.582
H 0.444 0.973 -2.398
H 2.380 -0.478 0.325
H 1.805 -1.782 -0.712
H 1.511 -2.056 1.898
H 0.193 -2.508 0.822
H -0.682 -1.152 2.508

Product (Å), -15.8 kcal/mol from the start
C -0.569 2.085 -0.719
C 0.188 1.039 0.082
C -0.748 0.124 0.897
C -1.786 -0.581 0.023
C 1.120 0.177 -0.746
N 1.279 0.222 -2.009
C 1.877 -0.840 0.057
C 0.908 -1.675 0.888
N 0.083 -0.781 1.693
H 0.116 2.799 -1.174
H -1.246 2.639 -0.069
H -1.166 1.637 -1.514
H 0.816 1.542 0.822
H -1.278 0.760 1.610
H -2.351 -1.296 0.622
H -2.494 0.131 -0.397
H -1.325 -1.120 -0.805
H 0.694 0.950 -2.419
H 2.552 -0.319 0.741
H 2.463 -1.462 -0.616
H 1.461 -2.328 1.562
H 0.324 -2.316 0.215
H -0.509 -1.323 2.309

Bond lengths, start to saddle to product (Å; atoms in order): C4–C5 1.56, 2.09, 3.10; N6–H17 1.01, 1.34, 3.17; C4–H17 2.98, 1.68, 1.09